Calculated barriers (electronic energies, gas phase; closed-shell steps only; from a machine-learned potential, ±0.6 kcal/mol)

From C[C@@]1(N2N[C@H]2N)NC1=O

| product | barrier (kcal/mol) |
|---|---|
| C/C(=N/NC=N)C(=N)O | 16 |
| C/C(=N/N=C\N)C(=N)O | 19 |
| CC(N)=C=O.NC1N=N1 | 52 |
| C/C(=N/NC=N)C(N)=O | 66 |

From C#CC(O)(N=C)OC

| product | barrier (kcal/mol) |
|---|---|
| C#N.C=C=C(O)OC | 42 |
| C#CC(=O)N=C.CO | 42 |
| C#C/C(O)=N/C.C=O | 44 |
| C=C=C(O)N=C.C=O | 49 |

From C=CC(=O)CC(C)CC

| product | barrier (kcal/mol) |
|---|---|
| C=CC(=C)O.C=CCC | 60 |
| C=C/C(O)=C/C(C)CC | 70 |